Easiest reactions found, calculated (electronic energies, gas phase; reactants and products apart; machine-learned potential, ±3 kJ/mol)

{
 "reactant": "CC(=O)N(C)C=C=CO",
 "reactions_kj_mol": [
  {
   "product": "CC(=O)N(C)/C=C/C=O",
   "barrier": 160,
   "reaction_energy": -118
  },
  {
   "product": "C#CC(O)O/C(C)=N/C",
   "barrier": 200,
   "reaction_energy": 74,
   "type": "[3,3] sigmatropic shift"
  },
  {
   "product": "C#CCO.C=NC(C)=O",
   "barrier": 281,
   "reaction_energy": 143
  },
  {
   "product": "C=C(O)N(C)C=C=CO",
   "barrier": 294,
   "reaction_energy": 99,
   "type": "[1,3] hydrogen shift"
  },
  {
   "product": "C=C=O.CNC=C=CO",
   "barrier": 320,
   "reaction_energy": 168,
   "type": "loss of ketene"
  },
  {
   "product": "C/N=C\\C=C\\O.C=C=O",
   "barrier": 334,
   "reaction_energy": 91,
   "type": "loss of ketene"
  }
 ]
}

---

{
 "reactant": "CC#CC(C)O.COC(Cl)SS",
 "reactions_kj_mol": [
  {
   "product": "CO[C@@H](Cl)SS/C(C)=C/[C@@H](C)O",
   "barrier": 151,
   "reaction_energy": -154,
   "type": "addition"
  },
  {
   "product": "CO[C@@H](Cl)SSC1[C@@H](C)O[C@@H]1C",
   "barrier": 393,
   "reaction_energy": -128
  }
 ]
}